Ring closure (ring of 4), calculated barrier (gas phase, electronic energies; closed-shell steps only)

(barrier; eV)
C/N=C/C(=S)/N=C\[SiH3]>>C/N=C/C1=NC([SiH3])S1  0.93 ± 0.03
C=C=C=C(N)/N=C(/F)Cl>>C=C=C1C(N)=NC1(F)Cl  1.21 ± 0.03
C=C=C=C(C)N=C>>C=C=C1CN=C1C  1.27 ± 0.02
C=CC(=C=N)CCC>>CCCC1=CCC1=N  1.39 ± 0.02
C=CC(C)=C=C(C=C)CC>>C=C/C(CC)=C1/CC=C1C  1.69 ± 0.02
C#CSC1CCN1O>>[CH-]=C1SC2CC[N+]12O  1.71 ± 0.03
C=N/C=C/C(C)CC>>CC[C@@H](C)[C@H]1C=NC1  1.78 ± 0.02
C=CC(=O)[SiH](Cl)OC>>CO[SiH](Cl)C1=CCO1  2.25 ± 0.02
C/C=C(/C)C(=N)Cl>>CC1=C(Cl)NC1C  2.51 ± 0.02
C=C1OC(C)C(C)(C)C1=C>>CC1OC2=C(CC2)C1(C)C  2.53 ± 0.02
C=C1OCC(C)/C1=C/C>>C[C@@H]1CC2=C1[C@@H](C)CO2  2.62 ± 0.02
C=C=C(C#CC)C=O>>C=C1C(C)=C=C1C=O  3.17 ± 0.09